Calculated reactions (gas phase, electronic energies; relative to separate molecules; closed-shell steps only; from a machine-learned potential)

C=C(Cl)/C(O)=C(\C)N
  C=C(N)/C(O)=C(\C)Cl   barrier 35 ± 1 kcal/mol  ([1,5] hydrogen shift)
  CC1(N)CC(Cl)=C1O   barrier 36 ± 1 kcal/mol  (ring closure (ring of 4))
  CC(=[NH2+])/C([O-])=C(/C)Cl   barrier 39 ± 1 kcal/mol  ([1,4] hydrogen shift)
  CC(=N)/C(O)=C(/C)Cl   barrier 76 ± 1 kcal/mol  ([1,5] hydrogen shift)

C=C1SS1
  C=C=S=S   barrier 37 ± 1 kcal/mol  (ring opening)

C/N=C(\Br)C#COCN
  C/N=C(\Br)C=C=O.C=N   barrier 14 ± 1 kcal/mol
  CN(CN)C(Br)=C=C=O   barrier 29 ± 1 kcal/mol  ([1,5] shift of a group)
  CN=C=C(Br)[C]OCN   barrier 33 ± 1 kcal/mol  ([1,2] shift of a group)

CC(O)CCCCCl
  C=CCCCCCl.O   barrier 70 ± 1 kcal/mol  (loss of water)
  C/C=C\CCCCl.O   barrier 72 ± 1 kcal/mol  (loss of water)
  CC=O.CCCCCl   barrier 90 ± 1 kcal/mol  (loss of acetaldehyde)
  C.O=CCCCCCl   barrier 93 ± 1 kcal/mol  (loss of methane)
  CCC(O)CCCCl   barrier 99 ± 1 kcal/mol

C=C/C(C)=C(/NO)C(C)(N)F
  C=C/C(C)=C(/NO)C(C)=N.F   barrier 34 ± 1 kcal/mol  (loss of hydrogen fluoride)
  C=CC(=C)C(=N)C(C)(N)F.O   barrier 41 ± 2 kcal/mol  (loss of water)
  C=C/C(C)=C\C(C)(N)F.N=O   barrier 96 ± 1 kcal/mol

CC#CC(C)(O)CS
  C=S.CC=C=C(C)O   barrier 45 ± 1 kcal/mol
  CC1=CC(C)(O)CS1   barrier 61 ± 1 kcal/mol
  CC(O)=C=C(C)CS   barrier 69 ± 1 kcal/mol  ([1,3] shift of a group)
  C=C=C=C(C)CS.O   barrier 74 ± 1 kcal/mol  (loss of water)
  C/C=C1/OC1(C)CS   barrier 76 ± 1 kcal/mol
  C=S.CC#CC(C)O   barrier 81 ± 1 kcal/mol
  C#CC.CC(=O)CS   barrier 81 ± 1 kcal/mol

CCC(C)(C=O)COC
  C=C.COC/C(C)=C\O   barrier 60 ± 1 kcal/mol  (loss of ethylene)
  CCC(=O)C(C)COC   barrier 76 ± 2 kcal/mol
  CCC(C)COC.[C-]#[O+]   barrier 82 ± 1 kcal/mol  (loss of carbon monoxide)
  C=O.CCC(C)(C)C=O   barrier 89 ± 2 kcal/mol  (loss of formaldehyde)

CCC1=C(F)CC1(C)C
  C=C(F)C(CC)=C(C)C   barrier 38 ± 1 kcal/mol  (ring opening)
  C.CCC1=C(F)C=C1C   barrier 99 ± 2 kcal/mol  (loss of methane)

CO/C=N/C(N)(O)F
  CO/C=N/C(N)=O.F   barrier 19 ± 1 kcal/mol  (loss of hydrogen fluoride)
  CO/C=N/C(=O)F.N   barrier 37 ± 1 kcal/mol  (loss of ammonia)
  COC(F)/N=C(\N)O   barrier 41 ± 1 kcal/mol  ([1,3] shift of a group)
  COC=N.NC(=O)F   barrier 44 ± 1 kcal/mol
  CN(C=O)C(N)(O)F   barrier 59 ± 1 kcal/mol  ([1,3] shift of a group)

CCC(C)(CC#N)NC
  C=C=NC(C)(CC)NC   barrier 60 ± 1 kcal/mol  ([1,3] shift of a group)
  C=C(CC)NC.C=C=N   barrier 62 ± 1 kcal/mol
  CC.CN/C(C)=C/C#N   barrier 98 ± 1 kcal/mol  (loss of ethane)
  CNC1(C)CCC(=N)C1   barrier 99 ± 1 kcal/mol
  C.CC/C(CC#N)=N/C   barrier 105 ± 1 kcal/mol  (loss of methane)
  C.C/C=C(\CC#N)NC   barrier 110 ± 1 kcal/mol  (loss of methane)

FCCC#CS.O=C/C=C/CO
  O/C=C\C(CO)SC#CCCF   barrier 9 ± 1 kcal/mol  (addition)
  OC/C=C/C(O)C(=C=S)CCF   barrier 10 ± 1 kcal/mol  (addition)
  O=CC(CCO)C(=C=S)CCF   barrier 17 ± 1 kcal/mol  (addition)

C/N=C(/O)S.CC1C2=C1N2
  CC=C=C=N.CNC(=O)S   barrier 29 ± 1 kcal/mol